Computed activation energies (gas phase, electronic energies; closed-shell steps only; from a machine-learned potential)

Nc1cnco1
→ [NH2+]=C=C/N=C\[O-]: barrier 49.7 ± 0.4 kcal/mol  (ring opening)
→ NC=C=NC=O: barrier 77.1 ± 0.4 kcal/mol
→ N=C1CN=CO1: barrier 79.9 ± 0.4 kcal/mol  ([1,3] hydrogen shift)
→ N=C1C=NCO1: barrier 98.0 ± 0.4 kcal/mol  ([1,5] hydrogen shift)
→ NC#CNC=O: barrier 102.6 ± 0.4 kcal/mol

* * *

c1cc(-c2cnco2)ccn1
→ O=CN=C=Cc1ccncc1: barrier 87.8 ± 0.8 kcal/mol
→ C1=CC2=C(C=N1)C21C=NCO1: barrier 108.6 ± 0.8 kcal/mol

* * *

c1ncc(C2CCC2)o1
→ CC/C=C/c1cnco1: barrier 69.8 ± 2.1 kcal/mol
→ O=CN=C=CC1CCC1: barrier 84.5 ± 0.6 kcal/mol
→ C1=NCO[C@]12[C@H]1CC[C@H]12: barrier 85.8 ± 0.6 kcal/mol

* * *

c1cocn1
→ [C-]#[N+]/C=C\O: barrier 67.6 ± 0.4 kcal/mol
→ [C]1CN=CO1: barrier 68.4 ± 0.4 kcal/mol  ([1,2] hydrogen shift)
→ C=C=NC=O: barrier 88.1 ± 0.3 kcal/mol
→ O=CN1C=C1: barrier 89.1 ± 0.4 kcal/mol  ([1,3] shift of a group)